Computed reactions and barriers (gas phase, electronic energies; products apart; closed-shell steps only)

O=[C:4]1[P:2](C=[NH:1])C[CH:3]1NO>>O=[C:4]=[C:3](C/[P:2]=C\[NH2:1])NO
broken P2–C4, C3–H5; formed N1–H5
activation energy 33 ± 1 kcal/mol   reaction energy 7 ± 1 kcal/mol

N=C[P:1]1C[CH:2](NO)[C:3]1=O>>N=C[P:1]1C[CH:2]1NO.[O+]#[C-:3]
broken P1–C3, C2–C3; formed P1–C2
activation energy 42 ± 1 kcal/mol   reaction energy 7 ± 1 kcal/mol

N=CP1C[CH:1]([NH:2][OH:3])C1=O>>N=CP1C[C:1](=[NH:2])C1=O.[OH2:3]
broken C1–H4, N2–O3; formed O3–H4
activation energy 55 ± 1 kcal/mol   reaction energy -27 ± 1 kcal/mol

N=CP1C(=O)[CH:2]([NH:3][OH:4])[CH2:1]1>>N=CP1C(=O)[CH:2]([OH:4])[NH:3][CH2:1]1
broken C1–C2, N3–O4; formed C1–N3, C2–O4
activation energy 75 ± 1 kcal/mol   reaction energy -43 ± 1 kcal/mol

N=CP1C(=O)[CH:2]([NH:3]O)[CH2:1]1>>N=CP(C(=O)/[CH:2]=[N:3]/O)[CH3:1]
broken C1–C2, N3–H4; formed C1–H4
activation energy 90 ± 1 kcal/mol   reaction energy -11 ± 1 kcal/mol


CC(N)(CN)[C:1](C)(C)[CH2:2][OH:3]>>CC(N)(CN)[CH:1](C)C.[CH2:2]=[O:3]
broken C1–C2, O3–H4; formed C1–H4
activation energy 75 ± 1 kcal/mol   reaction energy 23 ± 1 kcal/mol

CC(N)(CN)[C:2](CO)([CH3:1])[CH3:3]>>CC(N)(CN)[C:2](CO)=[CH2:3].[CH4:1]
broken C1–C2, C3–H4; formed C1–H4
activation energy 92 ± 2 kcal/mol   reaction energy 24 ± 1 kcal/mol

C[C:1](C)(CO)[C:2](C)(CN)[NH2:3]>>C[C:2](CN)=[NH:3].C[CH:1](C)CO
broken C1–C2, N3–H4; formed C1–H4
activation energy 102 ± 1 kcal/mol   reaction energy 18 ± 1 kcal/mol